Calculated reactions (gas phase, no zero-point energy; closed-shell steps only; ±0.7 kcal/mol)

reaction, barrier (kcal/mol)
COC(=O)CSSCBr>>COC(=O)CSCSBr  39
COC(=O)CSSCBr>>COC(=O)C=S.SCBr  61
COC(=O)CSSCBr>>CO/C(O)=C\SSCBr  69
COC(=O)CSSCBr>>C=S.COC(=O)SCBr  72
CC(=O)CCSSCc1ccco1>>CC(=O)CCS[SH+][CH-]c1ccco1  70
CC(=O)CCSSCc1ccco1>>CC(=O)CCS.S=Cc1ccco1  70
CC(=O)CCSSCc1ccco1>>CC(=O)CC=S.SCc1ccco1  73
CC(=O)CCSSCc1ccco1>>C=CC(C)=O.SSCc1ccco1  73
CC(=O)CCSSCc1ccco1>>CC(=O)C[C@@H]1SSC[C@H]2C=C[C@H]1O2  79
CC(=O)CCSSCc1ccco1>>CC(=O)CCSSCC#CCC=O  104
COC1=CCC(C)=C1[SiH3]>>COC1=C([SiH3])C(C)C=C1  31
COC1=CCC(C)=C1[SiH3]>>COC1=C([SiH3])C(C)=CC1  36
COC1=CCC(C)=C1[SiH3]>>C=C1CCC(OC)=C1[SiH3]  77